[R]CC(=O)O with 1,3-butadiene ([4+2] cycloaddition): computed barriers for 6 substituents R (electronic energies, gas phase; relative to separate molecules; lowest routes found; machine-learned potential)

R = trifluoromethyl: C=CC=C.O=C(O)CC(F)(F)F → OC1(CC(F)(F)F)CC=CCO1

| R | barrier (kcal/mol) | reaction energy (kcal/mol) |
|---|---|---|
| bromo | 36.4 ± 0.6 | -13.2 ± 0.6 |
| propynyl | 37.1 ± 0.4 | -11.7 ± 0.4 |
| methoxy | 38.0 ± 0.4 | -11.3 ± 0.4 |
| trifluoromethyl | 38.3 ± 0.8 | -10.2 ± 0.8 |
| methoxymethyl | 41.5 ± 0.5 | -7.1 ± 0.5 |
| difluoromethyl | 43.5 ± 0.8 | -7.9 ± 0.8 |